Lowest calculated barriers found (gas phase, electronic energies; reactants and products apart)

product, barrier, reaction energy (kJ/mol)

**C1=NC2=C(C1)S2.C[C@@]1(O)N[C@@H]1F**
C[C@@]1(O)N[C@H](F)[C@@H]2C[C@]13SC3=N2	203 ± 4	-313 ± 4

**CCC(C(=O)F)C1=NC[SiH2]1**
C=NC(=[SiH2])C(CC)C(=O)F	153 ± 3	102 ± 3
CCC(/C=[N+]1\C[SiH-]1)C(=O)F	239 ± 3	88 ± 3
CC/C(C(=O)F)=C1\NC[SiH2]1	248 ± 3	-34 ± 3
CCC(=C=O)C1=NC[SiH2]1.F	257 ± 3	107 ± 3
CC[C@@H]1C2=NC[Si@@H]2O[C@@H]1F	297 ± 3	-1 ± 3
CC/C(C1=NC[SiH2]1)=C(/O)F	307 ± 3	33 ± 3
CC/C=C1\N=C[SiH2]1.O=CF	377 ± 3	126 ± 3

**N/C=N/C1CCOC1**
N=CNC1CCOC1	205 ± 2	-1 ± 2
C=COC/C=N\CN	272 ± 3	123 ± 2

**C=C(C)C(CN)C(=C)S**
C=C1SC(C)(C)C1CN	196 ± 9	-29 ± 3
C=C(C)C(CN)C(C)=S	236 ± 3	-17 ± 3
C#CS.CC(C)=CCN	303 ± 3	169 ± 3
C=C(C)CCN.C=C=S	339 ± 3	104 ± 3